Computed reactions, easiest found (electronic energies, gas phase; products apart; closed-shell steps only)

From C/C(O)=C(/C)C(N)N
→ C/C(O)=C(/C)C=N.N: ΔE 7.4 ± 0.6 kcal/mol, activation energy 56.3 ± 0.6 kcal/mol
→ CC(=O)/C(C)=C\N.N: ΔE -7.6 ± 0.6 kcal/mol, activation energy 60.4 ± 0.6 kcal/mol
→ C=C(C(C)=O)C(N)N.[H][H]: ΔE 22.8 ± 0.6 kcal/mol, activation energy 63.9 ± 0.6 kcal/mol
→ C=C(O)C(C)=C(N)N.[H][H]: ΔE 24.0 ± 0.6 kcal/mol, activation energy 64.5 ± 0.6 kcal/mol
→ C/C(=C/N)C(C)(N)O: ΔE -5.7 ± 0.6 kcal/mol, activation energy 67.3 ± 0.6 kcal/mol
→ C/C=C(/C)O.N=CN: ΔE 8.2 ± 0.6 kcal/mol, activation energy 79.5 ± 0.6 kcal/mol
→ C[C@H](O)[C@@]1(C)N[C@H]1N: ΔE 12.4 ± 0.6 kcal/mol, activation energy 81.3 ± 0.6 kcal/mol


From C/C=C(/N)OC(=O)F
→ CC=C=N.O=C(O)F: ΔE 20.9 ± 0.6 kcal/mol, activation energy 29.0 ± 0.6 kcal/mol
→ CC=C=O.NC(=O)F: ΔE 6.9 ± 0.6 kcal/mol, activation energy 39.5 ± 0.6 kcal/mol
→ C=CC(N)=O.O=CF: ΔE 5.0 ± 0.6 kcal/mol, activation energy 54.6 ± 0.6 kcal/mol
→ C[C@H]1C(=N)O[C@@]1(O)F: ΔE 5.2 ± 0.6 kcal/mol, activation energy 69.0 ± 0.6 kcal/mol


From C=C(C)OC(=C)/N=C/C
→ C=C(C)OC1=NC(C)C1: ΔE 0.1 ± 0.6 kcal/mol, activation energy 36.6 ± 0.6 kcal/mol
→ C=C=NC(C)CC(C)=O: ΔE -8.2 ± 0.6 kcal/mol, activation energy 36.8 ± 0.6 kcal/mol
→ C#CC.C/C=N/C(C)=O: ΔE 14.0 ± 0.7 kcal/mol, activation energy 55.7 ± 0.7 kcal/mol
→ C/C=N/C(C)=O.C=C=C: ΔE 15.4 ± 0.7 kcal/mol, activation energy 58.1 ± 0.7 kcal/mol
→ C#C/N=C/C.CC(C)=O: ΔE 24.4 ± 0.6 kcal/mol, activation energy 60.1 ± 0.7 kcal/mol
→ C=C1CC(C)N=C(C)O1: ΔE -27.8 ± 0.6 kcal/mol, activation energy 60.3 ± 2.1 kcal/mol
→ C#C/N=C/C.C=C(C)O: ΔE 35.4 ± 0.6 kcal/mol, activation energy 73.4 ± 0.6 kcal/mol


From CO/C(=N\SNN)C(C)OC
→ CO.COC(C)C1=NSNN1: ΔE 5.9 ± 0.8 kcal/mol, activation energy 52.6 ± 0.8 kcal/mol
→ C/C=C(\NSNN)OC.C=O: ΔE 22.2 ± 0.8 kcal/mol, activation energy 58.9 ± 0.8 kcal/mol
→ C/C=C(/NSNN)OC.C=O: ΔE 22.8 ± 0.8 kcal/mol, activation energy 59.8 ± 0.8 kcal/mol